Loss of hydrogen fluoride, calculated (gas phase, electronic energies; closed-shell steps only; machine-learned potential, ±0.7 kcal/mol)

(barrier; kcal/mol)
CCC1(ON(O)F)CCSO1>>CCC1(ON=O)CCSO1.F  16.1
C[C@@H]1[C@H](F)O[C@@]1(N)OC(Cl)Cl>>CC(C=O)C(=N)OC(Cl)Cl.F  25.1
CCC(=C=O)CNCF>>C=NCC(=C=O)CC.F  42.1
N[C@@]1(F)CO[C@H]1Br>>F.NC1=COC1Br  56.9
CCC/C=C/C(F)(C=O)PC>>CCC/C=C/C(C=O)=P\C.F  59.2
CO[C@@H](Br)[C@H](C)C(=O)F>>COC(Br)C(C)=C=O.F  62.6